Calculated reaction path (gas phase, electronic energies; ±0.03 eV)

CC=C1COC(=S)OC1 → C=C1COC(=O)SC1C ([3,3] sigmatropic shift)

17
reactant, positions in Å
C 1.4 1.5 1.5
C 0.9 0.1 1.2
C 0.3 -0.2 0.0
C -0.0 0.6 -1.1
O -1.5 0.7 -1.2
C -2.1 -0.5 -1.2
S -3.7 -0.6 -1.6
O -1.4 -1.6 -1.0
C -0.2 -1.6 -0.2
H 1.3 2.2 0.8
H 2.5 1.4 1.7
H 1.0 1.8 2.5
H 1.0 -0.6 2.0
H 0.2 1.7 -1.0
H 0.4 0.3 -2.0
H -0.4 -2.2 0.7
H 0.5 -2.2 -0.8

17
transition state, 1.59 eV above the reactant
C 0.0 1.5 1.5
C 0.1 0.1 1.1
C 0.7 -0.4 0.0
C 0.7 0.5 -1.2
O -0.7 0.6 -1.6
C -1.4 -0.4 -1.1
S -2.4 -0.0 0.1
O -1.0 -1.6 -1.4
C 0.6 -1.7 -0.3
H -0.1 2.2 0.7
H 1.0 1.8 2.0
H -0.8 1.7 2.2
H -0.2 -0.6 1.9
H 1.1 1.5 -1.1
H 1.3 0.0 -2.0
H 0.2 -2.4 0.5
H 1.1 -2.2 -1.1

17
product, -0.82 eV relative to the reactant
C -0.5 1.5 1.2
C -0.5 -0.0 1.0
C 0.7 -0.5 0.2
C 0.8 0.1 -1.2
O -0.4 0.1 -2.0
C -1.6 -0.3 -1.6
S -1.9 -0.7 0.1
O -2.5 -0.5 -2.4
C 1.6 -1.4 0.6
H -0.6 2.0 0.2
H 0.4 1.8 1.7
H -1.4 1.7 1.8
H -0.4 -0.5 1.9
H 1.1 1.2 -1.1
H 1.5 -0.4 -1.8
H 1.6 -1.7 1.6
H 2.4 -1.7 -0.0

Changing bonds at start, saddle and product (Å; atoms numbered as listed): O8–C9 1.45, 2.01, 5.13; C2–S7 5.42, 2.70, 1.82


CCC(O)(COCN)N=C=O → CCC(=O)COCN.N=C=O (loss of isocyanic acid)

23
reactant, positions in Å
C -1.2 0.1 2.9
C 0.2 0.1 2.4
C 0.3 0.5 0.9
O -0.1 1.8 0.8
C -0.4 -0.5 -0.1
O -0.2 0.1 -1.4
C -0.3 -0.9 -2.4
N 0.2 -0.3 -3.6
N 1.8 0.4 0.6
C 2.3 0.5 -0.5
O 2.9 0.5 -1.5
H -1.7 1.1 2.7
H -1.9 -0.6 2.4
H -1.3 -0.1 3.9
H 0.8 0.8 2.9
H 0.6 -0.9 2.5
H -0.2 2.0 -0.2
H 0.0 -1.5 0.0
H -1.5 -0.5 0.2
H -1.3 -1.3 -2.5
H 0.4 -1.7 -2.1
H -0.4 0.4 -3.9
H 1.1 0.0 -3.6

23
transition state, 2.02 eV above the reactant
C -1.6 0.3 3.0
C -0.2 -0.0 2.5
C -0.1 0.4 1.1
O -0.1 1.6 0.8
C -0.2 -0.6 -0.0
O -0.4 0.0 -1.2
C -0.2 -0.8 -2.4
N 0.3 -0.1 -3.5
N 2.2 1.0 -0.1
C 2.5 0.5 -1.0
O 2.8 -0.1 -2.1
H -1.8 1.3 3.0
H -2.3 -0.3 2.5
H -1.6 -0.0 4.1
H 0.6 0.6 3.0
H 0.1 -1.1 2.5
H 0.3 1.7 -0.1
H 0.7 -1.2 -0.0
H -1.0 -1.3 0.3
H -1.2 -1.3 -2.6
H 0.5 -1.6 -2.1
H -0.3 0.6 -3.8
H 1.2 0.2 -3.4

23
product, 0.14 eV relative to the reactant
C -1.8 0.2 3.0
C -0.3 -0.2 2.7
C 0.1 0.2 1.3
O 0.4 1.4 1.1
C -0.0 -0.8 0.2
O 0.1 -0.2 -1.0
C -0.0 -1.2 -2.1
N 0.0 -0.6 -3.4
N 1.9 2.4 -1.1
C 2.3 1.7 -2.0
O 2.7 1.2 -3.0
H -1.8 1.3 2.9
H -2.5 -0.2 2.2
H -2.1 -0.1 4.0
H 0.3 0.2 3.4
H -0.3 -1.3 2.7
H 1.3 2.1 -0.4
H 0.7 -1.5 0.4
H -1.0 -1.3 0.3
H -1.0 -1.7 -2.0
H 0.8 -1.9 -2.0
H -0.7 0.1 -3.5
H 0.9 -0.1 -3.5

Changing bonds at start, saddle and product (Å; atoms numbered as listed): C3–N9 1.47, 2.63, 3.77; O4–H17 0.96, 1.00, 1.88; N9–H17 2.62, 2.06, 1.02